Computed reactant, transition state and product (electronic energies, gas phase; ±0.5 kcal/mol)

N[C@H]1C=C[C@@H]2O[C@@]21Cl → N/C=C/C=C\C(=O)Cl

Reactant (Å):
N -0.182 -1.509 1.335
C 0.481 -0.759 0.292
C -0.283 -0.868 -1.009
C -0.679 0.315 -1.491
C -0.172 1.409 -0.626
O 1.292 1.412 -0.538
C 0.564 0.767 0.462
Cl 0.698 1.418 2.077
H -1.120 -1.156 1.481
H 0.313 -1.415 2.210
H 1.497 -1.143 0.180
H -0.474 -1.832 -1.458
H -1.245 0.475 -2.395
H -0.625 2.385 -0.539

Transition state (Å), 26.6 kcal/mol above it:
N 0.312 -1.607 1.290
C 0.445 -0.747 0.169
C -0.650 -0.844 -0.808
C -0.892 0.344 -1.454
C -0.259 1.389 -0.783
O 1.698 1.431 0.151
C 0.554 0.915 0.350
Cl -0.306 1.319 1.982
H -0.414 -1.276 1.912
H 1.168 -1.659 1.819
H 1.397 -0.912 -0.335
H -1.220 -1.754 -0.938
H -1.550 0.473 -2.299
H -0.216 2.428 -1.074

Product (Å), at -18.1 kcal/mol:
N 0.271 -2.402 0.921
C 0.255 -1.214 0.242
C -0.781 -0.732 -0.471
C -0.730 0.524 -1.179
C -0.040 1.642 -0.873
O 1.757 2.566 0.357
C 0.736 1.955 0.333
Cl -0.030 1.504 1.897
H -0.613 -2.804 1.179
H 1.000 -2.535 1.596
H 1.197 -0.682 0.256
H -1.678 -1.330 -0.576
H -1.296 0.567 -2.102
H 0.018 2.441 -1.600

Changing bonds at start, saddle and product (Å; atoms numbered as listed): C2-C7 1.54, 1.68, 3.21; C5-O6 1.47, 2.17, 2.37


CC(C)([SiH3])CO[SiH3] → C=C(C)C.[SiH3]O[SiH3]

Reactant (Å):
C -0.928 1.559 -0.574
C -0.051 0.321 -0.778
C -0.324 -0.293 -2.154
Si 1.777 0.783 -0.640
C -0.386 -0.724 0.275
O 0.012 -0.259 1.559
Si -0.332 -1.108 2.917
H -0.682 2.343 -1.291
H -1.980 1.299 -0.715
H -0.807 1.964 0.430
H -0.142 0.432 -2.948
H 0.308 -1.163 -2.343
H -1.367 -0.614 -2.229
H 2.177 1.451 -1.898
H 2.046 1.698 0.483
H 2.583 -0.448 -0.484
H 0.128 -1.665 0.048
H -1.468 -0.918 0.269
H 0.132 -0.292 4.048
H 0.355 -2.416 2.913
H -1.786 -1.353 3.016

Transition state (Å), 36.9 kcal/mol above it:
C -1.283 1.422 -1.081
C -0.529 0.115 -0.925
C -0.205 -0.548 -2.249
Si 1.333 0.462 0.055
C -0.962 -0.714 0.151
O 0.273 -0.262 1.319
Si 0.534 -0.618 2.932
H -0.699 2.132 -1.668
H -2.239 1.275 -1.593
H -1.485 1.890 -0.115
H 0.520 0.054 -2.802
H 0.232 -1.537 -2.112
H -1.094 -0.647 -2.877
H 1.397 1.781 -0.641
H 2.291 0.791 1.177
H 2.069 -0.591 -0.677
H -0.784 -1.782 0.084
H -1.818 -0.444 0.758
H 1.001 0.576 3.648
H 1.499 -1.720 3.073
H -0.781 -1.041 3.445

Product (Å), at -19.9 kcal/mol:
C -1.840 1.275 -1.422
C -1.203 -0.077 -1.318
C -0.364 -0.490 -2.490
Si 1.835 0.432 0.521
C -1.365 -0.858 -0.248
O 1.000 0.182 1.895
Si 1.048 -0.408 3.408
H -1.079 2.047 -1.554
H -2.497 1.322 -2.292
H -2.422 1.514 -0.534
H 0.444 0.226 -2.650
H 0.073 -1.476 -2.344
H -0.961 -0.506 -3.403
H 1.168 1.481 -0.267
H 3.205 0.878 0.851
H 1.923 -0.808 -0.269
H -0.898 -1.832 -0.189
H -1.967 -0.540 0.591
H 1.622 0.594 4.324
H 1.872 -1.631 3.462
H -0.326 -0.727 3.829

Changing bonds at start, saddle and product (Å; atoms numbered as listed): C2-Si4 1.89, 2.13, 3.59; C5-O6 1.42, 1.76, 3.36; Si4-O6 3.01, 1.80, 1.63